Easiest reactions found, calculated (gas phase, electronic energies; reactants and products apart)

Reactions of C=C(CC)OC(=C)NF

| product | barrier (eV) | reaction energy (eV) |
|---|---|---|
| C=C(CC)OC(=N)CF | 1.62 ± 0.09 | -2.45 ± 0.03 |
| C=C=NF.CCC(C)=O | 1.77 ± 0.03 | +0.39 ± 0.03 |
| C=C(CC)O/C(C)=N\F | 2.10 ± 0.03 | -0.67 ± 0.03 |
| CCC1(C)C/C(=N\F)O1 | 2.23 ± 0.03 | -0.83 ± 0.03 |
| C=C=CC.CC(=O)NF | 2.31 ± 0.03 | +0.36 ± 0.03 |
| C=C(CC)[OH+]C(=C)[N-]F | 2.70 ± 0.03 | +2.57 ± 0.03 |

Reactions of C=NC=C=C(C)F

| product | barrier (eV) | reaction energy (eV) |
|---|---|---|
| C/C(F)=C1\C=NC1 | 1.27 ± 0.02 | -0.51 ± 0.02 |
| CC#C/C=N\CF | 2.26 ± 0.02 | -0.29 ± 0.02 |
| C=C(F)C1=CN1C | 2.63 ± 0.03 | +1.63 ± 0.02 |
| C=N/C=C\C(=C)F | 2.83 ± 0.02 | -0.66 ± 0.02 |
| C=C=C=CN=C.F | 3.01 ± 0.02 | +0.83 ± 0.02 |

Reactions of CB1CS1.CN1CC1(C)F

| product | barrier (eV) | reaction energy (eV) |
|---|---|---|
| C[BH-](C=S)[N+]1(C)CC1(C)F | 2.10 ± 0.03 | -0.29 ± 0.03 |

Reactions of NC#CCCBr.O=C(Cl)C1=CC1

| product | barrier (eV) | reaction energy (eV) |
|---|---|---|
| N=C=C(CCBr)C1(C(=O)Cl)CC1 | 0.51 ± 0.04 | -2.89 ± 0.04 |
| NC(=C=CCBr)C1(C(=O)Cl)CC1 | 0.78 ± 0.04 | -2.51 ± 0.04 |